Computed barriers and reaction energies (gas phase, electronic energies; products apart; machine-learned potential, ±0.6 kcal/mol)

FC(OC(=[CH2:3])[OH:4])O[N:2]=[CH2:1] → FC1OC(=[O:4])[CH2:3][CH2:1][NH:2]O1 (rearrangement): broken O4–H5; formed C1–C3, N2–H5; barrier 32.5 kcal/mol, reaction energy -24.7 kcal/mol

C=NOC(F)[O:1][C:2](=C)[OH:3] → C=NOC(F)[OH:1].C=[C:2]=[O:3] (loss of ketene): broken O1–C2, O3–H4; formed O1–H4; barrier 48.1 kcal/mol, reaction energy 8.0 kcal/mol

C=NOC(F)OC(=[CH2:1])[OH:2] → C=NOC(F)OC([CH3:1])=[O:2] ([1,3] hydrogen shift): broken O2–H3; formed C1–H3; barrier 50.5 kcal/mol, reaction energy -25.2 kcal/mol

C=[N:1][O:2][CH:3](F)[O:4]C(O)=[CH2:5] → C=[N:1][CH2:5]C(O)=[O:4].F[CH:3]=[O:2] (fragmentation): broken N1–O2, C3–O4; formed N1–C5; barrier 56.5 kcal/mol, reaction energy -47.8 kcal/mol

C=C(O)OC(F)[O:3][N:2]=[CH2:1] → C=C(O)OC(F)[OH:3].[CH:1]#[N:2] (loss of hydrogen cyanide): broken C1–H4, N2–O3; formed O3–H4; barrier 57.1 kcal/mol, reaction energy -29.3 kcal/mol

C/C(=N/C=[CH:2]\O)[OH:1] → CC(/N=C\[CH2:2]O)=[O:1] ([1,5] hydrogen shift): broken O1–H3; formed C2–H3; barrier 36.0 kcal/mol, reaction energy 0.5 kcal/mol

C/[C:1](=N/C=C\[OH:3])[OH:2] → C[C:1]#[N+]/C=C\[O-:3].[OH2:2] (loss of water): broken C1–O2, O3–H4; formed O2–H4; barrier 38.1 kcal/mol, reaction energy 42.7 kcal/mol

C/[C:1](O)=N/C=C\[OH:2] → C[CH:1](O)/N=C\C=[O:2] ([1,5] hydrogen shift): broken O2–H3; formed C1–H3; barrier 49.0 kcal/mol, reaction energy 14.7 kcal/mol